Lowest calculated barriers found (gas phase, no zero-point energy; reactants and products apart)

Reactant: C=CO.N#CCCC(=O)OP(=O)(O)O
Product: N#CCCC(O)(CC=O)OP(=O)(O)O
Barrier: 95 ± 4 kJ/mol
Reaction energy: -53 ± 4 kJ/mol

Reactant: C=CO.N#CCCC(=O)OP(=O)(O)O
Product: CC(O)N=C=CCC(=O)OP(=O)(O)O
Barrier: 182 ± 4 kJ/mol
Reaction energy: 18 ± 4 kJ/mol

Reactant: CCO/C=C/CN
Product: C=C.NCCC=O
Barrier: 210 ± 2 kJ/mol
Reaction energy: 35 ± 2 kJ/mol

Reactant: CCO/C=C/CN
Product: CCO/C=[C-]/C[NH3+]
Barrier: 286 ± 2 kJ/mol
Reaction energy: 277 ± 2 kJ/mol

Reactant: CCO/C=C/CN
Product: C=COCC.C=N
Barrier: 316 ± 9 kJ/mol
Reaction energy: 88 ± 2 kJ/mol

Reactant: CCO/C=C/CN
Product: CCOCC1CN1
Barrier: 347 ± 2 kJ/mol
Reaction energy: 54 ± 2 kJ/mol

Reactant: CCO/C=C/CN
Product: C=CCN.CC=O
Barrier: 423 ± 2 kJ/mol
Reaction energy: 32 ± 2 kJ/mol

Reactant: O=C/C=C\OCOC(F)(F)F
Product: O=C(F)F.O=C/C=C\OCF
Barrier: 227 ± 3 kJ/mol
Reaction energy: 42 ± 3 kJ/mol

Reactant: O=C/C=C\OCOC(F)(F)F
Product: O/C=C\[C@@H]1O[C@H]1OC(F)(F)F
Barrier: 268 ± 3 kJ/mol
Reaction energy: 33 ± 3 kJ/mol

Reactant: O=C/C=C\OCOC(F)(F)F
Product: OC=C=COCOC(F)(F)F
Barrier: 277 ± 3 kJ/mol
Reaction energy: 95 ± 3 kJ/mol

Reactant: O=C/C=C\OCOC(F)(F)F
Product: COC(F)(F)F.O=C=CC=O
Barrier: 298 ± 3 kJ/mol
Reaction energy: 8 ± 3 kJ/mol

Reactant: O=[N+]([O-])/C=C/OCBr
Product: [O-][N+]1=CC(OCBr)O1
Barrier: 169 ± 2 kJ/mol
Reaction energy: 69 ± 2 kJ/mol

Reactant: O=[N+]([O-])/C=C/OCBr
Product: [O-][N+](O)=C=COCBr
Barrier: 273 ± 2 kJ/mol
Reaction energy: 168 ± 2 kJ/mol

Reactant: C=[N+]=[N-].O=C(CS)OP(=O)(O)O
Product: O=P(O)(O)OC1(CS)N=NCO1
Barrier: 84 ± 4 kJ/mol
Reaction energy: -58 ± 4 kJ/mol

Reactant: C=[N+]=[N-].O=C(CS)OP(=O)(O)O
Product: O=C(CS)OP1(O)(O)N=NCO1
Barrier: 147 ± 4 kJ/mol
Reaction energy: -5 ± 4 kJ/mol

Reactant: C=[N+]=[N-].O=C(CS)OP(=O)(O)O
Product: O=C(CS)OP1(O)(O)CN=NO1
Barrier: 183 ± 4 kJ/mol
Reaction energy: 94 ± 4 kJ/mol

Reactant: C=CC1C[S+]1CN
Product: C=CC1C[NH2+]CS1
Barrier: 132 ± 2 kJ/mol
Reaction energy: -70 ± 2 kJ/mol

Reactant: C=CC1C[S+]1CN
Product: C=CC/C=[S+]\CN
Barrier: 152 ± 2 kJ/mol
Reaction energy: 30 ± 2 kJ/mol

Reactant: C=CC1C[S+]1CN
Product: C=CCCSC=[NH2+]
Barrier: 160 ± 2 kJ/mol
Reaction energy: -67 ± 2 kJ/mol

Reactant: C=CC1C[S+]1CN
Product: C=CC(=C)SC[NH3+]
Barrier: 163 ± 2 kJ/mol
Reaction energy: -35 ± 2 kJ/mol

Reactant: OC1OCCSS1
Product: O=COCCSS
Barrier: 163 ± 2 kJ/mol
Reaction energy: -26 ± 2 kJ/mol

Reactant: OC1OCCSS1
Product: O=CSSCCO
Barrier: 183 ± 2 kJ/mol
Reaction energy: -1 ± 2 kJ/mol

Reactant: OC1OCCSS1
Product: OSC1OCCS1
Barrier: 242 ± 2 kJ/mol
Reaction energy: 64 ± 2 kJ/mol

Reactant: OC1OCCSS1
Product: C=CSSC(O)O
Barrier: 330 ± 2 kJ/mol
Reaction energy: 37 ± 2 kJ/mol

Reactant: B/C(=C\C)C(C)(S)SOC
Product: C/C=C(\[BH2-][SH+]OC)C(C)=S
Barrier: 183 ± 3 kJ/mol
Reaction energy: -7 ± 3 kJ/mol

Reactant: C=CC=C.CC(=O)OP(=O)(O)O
Product: CC1(OP(=O)(O)O)CC=CCO1
Barrier: 164 ± 4 kJ/mol
Reaction energy: -52 ± 4 kJ/mol

Reactant: CC(=O)C(F)(N=O)N(C)N
Product: CC(=O)/C(F)=N/O.CN=N
Barrier: 98 ± 3 kJ/mol
Reaction energy: -6 ± 3 kJ/mol

Reactant: CC(=O)C(F)(N=O)N(C)N
Product: C/N=C(\F)N=O.CC(N)=O
Barrier: 200 ± 3 kJ/mol
Reaction energy: -88 ± 3 kJ/mol

Reactant: C=NC(C)(/C=C/S)CC(C)C
Product: C#N.C/C(=C/CS)CC(C)C
Barrier: 178 ± 3 kJ/mol
Reaction energy: -4 ± 3 kJ/mol

Reactant: C=NC(C)(/C=C/S)CC(C)C
Product: CC(C)C[C@@]1(C)[C@H](C=S)N1C
Barrier: 218 ± 3 kJ/mol
Reaction energy: 29 ± 3 kJ/mol

Reactant: C=NC(C)(/C=C/S)CC(C)C
Product: C=C(C)C.C=N/C(C)=C\CS
Barrier: 230 ± 3 kJ/mol
Reaction energy: 65 ± 3 kJ/mol

Reactant: C=NC(C)(/C=C/S)CC(C)C
Product: C=N[C@@](C)(CC(C)C)[C@H]1CS1
Barrier: 231 ± 9 kJ/mol
Reaction energy: -15 ± 3 kJ/mol

Reactant: C=NC(C)(/C=C/S)CC(C)C
Product: C=C(C)C.C=N/C(C)=C/CS
Barrier: 236 ± 3 kJ/mol
Reaction energy: 72 ± 3 kJ/mol

Reactant: C=NC(C)(/C=C/S)CC(C)C
Product: C=NC(C)(CC=S)CC(C)C
Barrier: 245 ± 3 kJ/mol
Reaction energy: -2 ± 3 kJ/mol

Reactant: C=NC(C)(/C=C/S)CC(C)C
Product: C=CS.C=N/C(C)=C/C(C)C
Barrier: 322 ± 9 kJ/mol
Reaction energy: 84 ± 3 kJ/mol

Reactant: C[C@@H]1C=C[C@](C)(N)[C@@]1(O)Cl
Product: C[C@@H]1C=C[C@](C)(N)C1=O.Cl
Barrier: 148 ± 3 kJ/mol
Reaction energy: 39 ± 3 kJ/mol

Reactant: C[C@@H]1C=C[C@](C)(N)[C@@]1(O)Cl
Product: C/C=C/CC(C)(N)C(=O)Cl
Barrier: 289 ± 3 kJ/mol
Reaction energy: 15 ± 3 kJ/mol

Reactant: C[C@@H]1C=C[C@](C)(N)[C@@]1(O)Cl
Product: C.CC1=CC=C(N)C1(O)Cl
Barrier: 322 ± 3 kJ/mol
Reaction energy: 75 ± 3 kJ/mol

Reactant: C[C@@H]1C=C[C@](C)(N)[C@@]1(O)Cl
Product: C[C@H](N)/C=C\[C@@H](C)C(=O)Cl
Barrier: 358 ± 3 kJ/mol
Reaction energy: 27 ± 3 kJ/mol